Partners for C#CCC1CS1: lowest calculated barriers found (gas phase, electronic energies; relative to separate molecules; ±0.03 eV)

| partner | products | barrier (eV) | reaction energy (eV) |
|---|---|---|---|
| methylborane | CB/C=C/CC1CS1 | -0.10 | -2.23 |
| ozone | C1=C(CC2CS2)OOO1 | 0.32 | -2.74 |
| 1-methoxybutadiene | CO[C@H]1C=CCC=C1C[C@@H]1CS1 | 1.12 | -2.37 |
| phenol | C=C(C[C@H]1CS1)[C@@H]1C=CC=CC1=O | 1.43 | -0.80 |
| boron trifluoride | C#CCC(CF)SB(F)F | 1.94 | 0.43 |
| ethanol | C=C(CC1CS1)OCC | 2.02 | -1.55 |